Hydrogen transfer between molecules, calculated barrier (electronic energies, gas phase; relative to separate molecules; closed-shell steps only)

(barrier; kcal/mol)
CC1CC=N1.FC1(S)NNO1 | CC1CC=[NH+]1.FC1(S)[N-]NO1 | 34.7 ± 0.8
N/C(O)=C/P.SC1=CC=CC1 | [NH2+]=C(O)CP.[S-]C1=CC=CC1 | 15.9 ± 0.8
Cc1cscnc1=S.O=c1[nH]o[nH]on1Cl | Cc1c[s+]cnc1S.[O-]c1no[nH]on1Cl | 18.9 ± 1.1
CSCSN.NC(=S)CCCl | CSC[S+]=N.NC([S-])CCCl | 60.2 ± 2.1